Computed reactions and their energies (gas phase, no zero-point energy; products apart; ±3 kJ/mol)

# CC[C@](F)(Cl)[C@]1(C)NC1=S

| product | reaction energy (kJ/mol) | kind |
|---|---|---|
| CC[C@](F)(Cl)[C@@H](C)N=C=S | -134 |  |
| C/C=C(\F)C1(C)NC1=S.Cl | 83 | loss of hydrogen chloride |
| CC[C@](F)(Cl)[C@]1(C)N=C1S | 14 | [1,3] hydrogen shift |
| C[C@@]1(N)C(=S)CC[C@]1(F)Cl | -123 |  |
| CCC(F)(Cl)C(=S)C(C)=N | -52 |  |
| C/C=C(/Cl)C1(C)NC1=S.F | 64 | loss of hydrogen fluoride |